Lowest calculated barriers found (gas phase, electronic energies; reactants and products apart; closed-shell steps only; from a machine-learned potential)

**C/C=C\C#CS.OCNC1C=C1**
- C/C=C\C(=C=S)[C@@H]1C[C@H]1NCO: ΔE -61.3 ± 0.8 kcal/mol; barrier 20.4 ± 0.8 kcal/mol  (addition)

**C#CC(=C)CC.OC1(CBr)CO1**
- CCC(C)=C=C[C@@H]1O[C@]1(O)CBr: ΔE -28.0 ± 0.8 kcal/mol; barrier 66.6 ± 0.8 kcal/mol  (addition)

**C=C=C/C(CO)=N/CO**
- C#C/C=C(/CO)NCO: ΔE -2.8 ± 0.6 kcal/mol; barrier 43.5 ± 0.6 kcal/mol  ([1,5] hydrogen shift)
- C=C=CC(=N)CO.C=O: ΔE 12.1 ± 0.6 kcal/mol; barrier 44.9 ± 0.6 kcal/mol  (loss of formaldehyde)
- C=CC1OC/C1=N\CO: ΔE -0.1 ± 0.6 kcal/mol; barrier 56.4 ± 2.1 kcal/mol
- CC1=CC1(CO)/N=C/O: ΔE 3.8 ± 0.6 kcal/mol; barrier 58.4 ± 0.6 kcal/mol

**C=CC(C)(C)C(C)(C)NO**
- CC(C)=NO.CC=C(C)C: ΔE 1.4 ± 0.7 kcal/mol; barrier 43.5 ± 0.7 kcal/mol
- C=CC(C)(C)C(C)(C)[NH2+][O-]: ΔE 16.9 ± 0.7 kcal/mol; barrier 47.5 ± 0.7 kcal/mol  ([1,2] hydrogen shift)
- C=C(C)NO.CC=C(C)C: ΔE 16.6 ± 0.7 kcal/mol; barrier 59.5 ± 0.7 kcal/mol
- C=CC(=C)C.CC(C)=N.O: ΔE -11.3 ± 0.7 kcal/mol; barrier 77.5 ± 0.7 kcal/mol
- C=CC(C)C.CC(C)=NO: ΔE 4.5 ± 0.7 kcal/mol; barrier 88.6 ± 0.7 kcal/mol

**CCC(Br)=C=CSN**
- CC/C(Br)=C/[CH-][S+]=N: ΔE 1.0 ± 0.6 kcal/mol; barrier 37.1 ± 0.6 kcal/mol  ([1,4] hydrogen shift)
- C#CC(Br)CC.N=S: ΔE 44.4 ± 2.1 kcal/mol; barrier 50.5 ± 0.6 kcal/mol
- CCC(Br)=C=C=S.N: ΔE 6.8 ± 0.6 kcal/mol; barrier 52.8 ± 0.6 kcal/mol  (loss of ammonia)
- CC(Br)C=C=CSN: ΔE 1.3 ± 0.6 kcal/mol; barrier 78.0 ± 0.6 kcal/mol

**CC(C)(F)/C=N\O**
- CC(C)=CN=O.F: ΔE 24.0 ± 0.5 kcal/mol; barrier 43.1 ± 0.5 kcal/mol  (loss of hydrogen fluoride)
- CC(C)(F)[C]NO: ΔE 34.5 ± 0.5 kcal/mol; barrier 76.5 ± 0.5 kcal/mol  ([1,2] hydrogen shift)
- C.C/C(F)=C/N=O: ΔE 35.2 ± 2.1 kcal/mol; barrier 82.3 ± 0.5 kcal/mol  (loss of methane)

**C#C/N=C(\C)NC(C)N**
- C#CNC(C)=N.CC=N: ΔE 24.6 ± 0.6 kcal/mol; barrier 36.1 ± 0.6 kcal/mol
- C#C[N-]/C(C)=N\C(C)[NH3+]: ΔE 37.1 ± 0.6 kcal/mol; barrier 44.2 ± 0.6 kcal/mol  ([1,3] hydrogen shift)
- C=C=NC(=C)NC(C)N: ΔE 5.6 ± 0.6 kcal/mol; barrier 53.3 ± 0.6 kcal/mol  ([1,5] hydrogen shift)
- C#C/N=C(\C)N.CC=N: ΔE 19.0 ± 0.6 kcal/mol; barrier 75.0 ± 0.6 kcal/mol

**CC#CC(N)CN**
- C=N.CC=C=CN: ΔE 24.6 ± 0.5 kcal/mol; barrier 52.7 ± 0.5 kcal/mol
- C#CC.N=CCN: ΔE 21.6 ± 0.5 kcal/mol; barrier 76.3 ± 0.5 kcal/mol
- C/C=C1/NCC1N: ΔE -4.2 ± 0.5 kcal/mol; barrier 78.0 ± 0.5 kcal/mol
- CC1=CC(N)CN1: ΔE -27.0 ± 0.5 kcal/mol; barrier 78.5 ± 0.6 kcal/mol

**C=C/C(CCl)=[O+]\[B-](F)(F)F**
- FC/C=C(/CCl)OB(F)F: ΔE 13.5 ± 0.7 kcal/mol; barrier 25.8 ± 0.7 kcal/mol  ([1,5] shift of a group)

**FC[C@@]12N[C@@H]1OO2**
- O=CNC(=O)CF: ΔE -120.8 ± 0.5 kcal/mol; barrier 25.3 ± 2.1 kcal/mol
- OOC1N=C1CF: ΔE -3.7 ± 0.5 kcal/mol; barrier 52.4 ± 0.5 kcal/mol

**C1CSSS1.CNCC(N)=O**
- CNC[C@@](N)(O)[C@@H]1CSSS1: ΔE -1.0 ± 0.8 kcal/mol; barrier 63.6 ± 0.8 kcal/mol  (addition)

**[SiH3]C/C=C/c1ccccc1**
- C1=CC/C(=C/C2C[SiH2]2)C=C1: ΔE 42.4 ± 0.7 kcal/mol; barrier 78.2 ± 0.7 kcal/mol